Computed reactions, easiest found (gas phase, no zero-point energy; products apart; closed-shell steps only; from a machine-learned potential, ±0.6 kcal/mol)

reactant: OCCC1(Cl)CCON1
product: Cl.OCCC1=NOCC1
reaction energy: +3.2 kcal/mol
barrier: 22.5 kcal/mol

reactant: OCCC1(Cl)CCON1
product: C=CC1(Cl)CCON1.O
reaction energy: +14.6 kcal/mol
barrier: 65.1 kcal/mol

reactant: OCCC1(Cl)CCON1
product: CC=O.N=C(Cl)CCO
reaction energy: -21.9 kcal/mol
barrier: 66.2 kcal/mol

reactant: OCCC1(Cl)CCON1
product: Cl.OC/C=C1\CCON1
reaction energy: +20.9 kcal/mol
barrier: 69.8 kcal/mol

reactant: OCCC1(Cl)CCON1
product: C=CC(Cl)(CCO)NO
reaction energy: +10.5 kcal/mol
barrier: 86.6 kcal/mol

reactant: CC[C@]12O[C@@]1(N)[C@H]2F
product: CCC(=O)C(F)[C]N
reaction energy: -25.5 kcal/mol
barrier: 11.8 kcal/mol

reactant: CC[C@]12O[C@@]1(N)[C@H]2F
product: CC/C(=C\F)C(N)=O
reaction energy: -70.4 kcal/mol
barrier: 16.9 kcal/mol

reactant: C=C=C1CCOC1CN
product: C=C1[NH2+]CC2OCC[C-]12
reaction energy: +30.1 kcal/mol
barrier: 33.8 kcal/mol

reactant: C=C=C1CCOC1CN
product: C=C1[C@H]2CCO[C@@]12CN
reaction energy: +6.0 kcal/mol
barrier: 70.1 kcal/mol

reactant: C=C=C1CCOC1CN
product: C=C=C(/C=C/N)CCO
reaction energy: +3.0 kcal/mol
barrier: 71.9 kcal/mol

reactant: C=C=C1CCOC1CN
product: C=C/C(=C\CN)CC=O
reaction energy: -11.2 kcal/mol
barrier: 74.7 kcal/mol

reactant: C=C=C1CCOC1CN
product: C=C=C(C=C)C(O)CN
reaction energy: +5.4 kcal/mol
barrier: 85.8 kcal/mol

reactant: NC1CN=CCO1
product: N=CC/N=C\CO
reaction energy: +15.3 kcal/mol
barrier: 59.5 kcal/mol

reactant: NC1CN=CCO1
product: C1O[C@H]2CN[C@@H]1N2
reaction energy: +2.5 kcal/mol
barrier: 64.6 kcal/mol

reactant: NC1CN=CCO1
product: N/C=C/N=C\CO
reaction energy: +13.9 kcal/mol
barrier: 65.7 kcal/mol

reactant: NC1CN=CCO1
product: C1=COCC=N1.N
reaction energy: +17.6 kcal/mol
barrier: 71.7 kcal/mol

reactant: NC1CN=CCO1
product: NC/C=N\CC=O
reaction energy: +11.7 kcal/mol
barrier: 74.8 kcal/mol

reactant: NC1CN=CCO1
product: NCC1N=CCO1
reaction energy: +0.9 kcal/mol
barrier: 85.7 kcal/mol

reactant: NC1CN=CCO1
product: CC1=NCC(N)O1
reaction energy: -18.9 kcal/mol
barrier: 114.9 kcal/mol